Easiest reactions found, calculated (gas phase, electronic energies; relative to separate molecules; products apart, ions in contact; closed-shell steps only; machine-learned potential)

C=C1C[C@H]2S[C@@H]12.C=N/N=C\NC
→ C=NN(/C=N\C)[C@]1(C)C[C@H]2S[C@H]21: Ea = 50.9 ± 0.8 kcal/mol, reaction energy -11.9 ± 0.8 kcal/mol
C#CCOCNNC
→ C=C=C.CNNC=O: Ea = 49.0 ± 0.6 kcal/mol, reaction energy -14.2 ± 0.6 kcal/mol
C=C[C@](F)(C=O)[C@@H](C)SC
→ C/C=C(\F)C=O.C=CSC: Ea = 56.4 ± 0.7 kcal/mol, reaction energy 19.1 ± 0.7 kcal/mol
→ C/C=C(/F)C=O.C=CSC: Ea = 58.1 ± 0.7 kcal/mol, reaction energy 21.6 ± 0.7 kcal/mol
C[C@H](O)[C@@](C)(CO)CS
→ C=S.C[C@@H](CO)[C@H](C)O: Ea = 80.5 ± 0.6 kcal/mol, reaction energy 28.3 ± 0.6 kcal/mol
→ C.CC(C=O)(CO)CS: Ea = 87.7 ± 0.7 kcal/mol, reaction energy 10.5 ± 0.6 kcal/mol
→ C[C@H](O)[C@](C)(S)CCO: Ea = 90.8 ± 0.6 kcal/mol, reaction energy 1.4 ± 0.6 kcal/mol
→ CC(CO)CS.CC=O: Ea = 92.7 ± 0.7 kcal/mol, reaction energy 15.9 ± 0.6 kcal/mol
→ C=O.C[C@H](O)[C@H](C)CS: Ea = 93.9 ± 0.6 kcal/mol, reaction energy 20.5 ± 0.6 kcal/mol
CN1C=NOC(=O)C1
→ CN1CC(=O)OC1=N: Ea = 61.4 ± 0.6 kcal/mol, reaction energy -44.1 ± 0.6 kcal/mol
→ CN1C=NOC(O)=C1: Ea = 70.0 ± 0.6 kcal/mol, reaction energy 22.4 ± 0.6 kcal/mol
→ CN(C=C=O)/C=N\O: Ea = 82.0 ± 0.6 kcal/mol, reaction energy 36.6 ± 0.6 kcal/mol
→ C/N=C/N=O.C=C=O: Ea = 88.0 ± 0.6 kcal/mol, reaction energy 61.7 ± 2.1 kcal/mol
CSN(C1=CC1)C(C)OCN
→ C=S.CC(N=C1CC1)OCN: Ea = 43.3 ± 0.8 kcal/mol, reaction energy 5.1 ± 0.8 kcal/mol
→ C=COCN.CSN=C1CC1: Ea = 55.1 ± 0.8 kcal/mol, reaction energy 6.5 ± 0.8 kcal/mol
→ C=CN(SC)C1=CC1.NCO: Ea = 64.7 ± 0.8 kcal/mol, reaction energy 20.9 ± 0.8 kcal/mol
CCSC(=S)NCSC
→ CCS/C(S)=N\CSC: Ea = 40.3 ± 0.7 kcal/mol, reaction energy 16.3 ± 0.6 kcal/mol
→ C=C.CSCNC(=S)S: Ea = 49.4 ± 0.6 kcal/mol, reaction energy 29.1 ± 0.6 kcal/mol
→ CCS.CSCN=C=S: Ea = 50.2 ± 0.6 kcal/mol, reaction energy 20.5 ± 0.6 kcal/mol
→ C=NC(=S)SCC.CS: Ea = 59.4 ± 0.6 kcal/mol, reaction energy 33.5 ± 0.6 kcal/mol
→ CCSC1(S)CSCN1: Ea = 74.8 ± 0.6 kcal/mol, reaction energy 8.1 ± 0.7 kcal/mol
C=CC(C)/C=C(/C)O
→ CC(=O)C1[C@H](C)[C@H]1C: Ea = 28.9 ± 0.3 kcal/mol, reaction energy -7.9 ± 0.3 kcal/mol
→ CC(=O)[C@H]1[C@@H](C)[C@H]1C: Ea = 30.5 ± 0.3 kcal/mol, reaction energy -5.2 ± 0.3 kcal/mol
→ CC1=C[C@H](C)[C@@H](C)O1: Ea = 49.7 ± 0.3 kcal/mol, reaction energy -13.3 ± 0.3 kcal/mol
→ C=CC(C)CC(C)=O: Ea = 64.6 ± 0.3 kcal/mol, reaction energy -9.1 ± 0.3 kcal/mol
→ C.C=C/C=C\C(C)=O: Ea = 64.8 ± 0.3 kcal/mol, reaction energy 7.5 ± 0.3 kcal/mol
→ C=C(O)C1[C@H](C)[C@H]1C: Ea = 67.6 ± 0.3 kcal/mol, reaction energy 6.3 ± 0.3 kcal/mol
→ C#C.C/C=C/C(C)O: Ea = 77.9 ± 0.3 kcal/mol, reaction energy 43.9 ± 0.3 kcal/mol
→ C=C=CC(C)C=C.O: Ea = 84.4 ± 0.3 kcal/mol, reaction energy 31.8 ± 0.3 kcal/mol
S/C=C/OCCl.SC1=NC12CO2
→ S=C[C@H](OCCl)[C@@]1(S)N[C@@]12CO2: Ea = 16.4 ± 0.8 kcal/mol, reaction energy -27.8 ± 0.8 kcal/mol
→ S=C1N([C@H](CS)OCCl)[C@]12CO2: Ea = 20.2 ± 0.8 kcal/mol, reaction energy -29.4 ± 0.8 kcal/mol
→ S=C1N([C@H](CS)OCCl)[C@@]12CO2: Ea = 21.4 ± 0.8 kcal/mol, reaction energy -30.5 ± 0.8 kcal/mol
→ S=C[C@H](OCCl)N1[C@@H](S)[C@]12CO2: Ea = 23.3 ± 0.9 kcal/mol, reaction energy -23.4 ± 0.8 kcal/mol
C=C1SC(N)C1=C=C=O
→ CC(=S)C(=C=C=O)C=N: Ea = 38.0 ± 0.7 kcal/mol, reaction energy -0.3 ± 0.6 kcal/mol
CC1=N[C@H]2[C@H](F)[C@@H]12
→ CC1=C[C@@H]2[C@@H](F)N12: Ea = 28.2 ± 0.5 kcal/mol, reaction energy 4.2 ± 0.5 kcal/mol
→ CC1=CC(F)C=N1: Ea = 29.6 ± 2.1 kcal/mol, reaction energy -38.8 ± 0.5 kcal/mol
→ C[C@]12N=C[C@H]1[C@@H]2F: Ea = 31.2 ± 0.5 kcal/mol, reaction energy 2.2 ± 0.5 kcal/mol
→ CC1=N[C]C(F)C1: Ea = 45.9 ± 0.5 kcal/mol, reaction energy 18.5 ± 2.1 kcal/mol
→ CC1=NC1/C=C/F: Ea = 51.0 ± 2.1 kcal/mol, reaction energy -7.8 ± 0.5 kcal/mol
→ CC1N=C/C1=C\F: Ea = 65.6 ± 2.1 kcal/mol, reaction energy -13.9 ± 0.5 kcal/mol
→ CC1=C/C(=C\F)N1: Ea = 67.6 ± 2.1 kcal/mol, reaction energy -8.7 ± 0.5 kcal/mol
→ C=C1CC(F)C=N1: Ea = 67.6 ± 0.7 kcal/mol, reaction energy -41.5 ± 0.5 kcal/mol
→ CC1C=C(F)C=N1: Ea = 70.8 ± 0.5 kcal/mol, reaction energy -42.8 ± 0.5 kcal/mol
COC/[O+]=C(C)/C=C/O
→ C/[O+]=C(C)/C=C/O.C=O: Ea = 68.7 ± 0.4 kcal/mol, reaction energy 6.3 ± 0.4 kcal/mol